Calculated relative energies of isomers, kcal/mol (electronic energies, gas phase; best shapes found; ±0.5 kcal/mol)

| isomer | energy |
|---|---|
| CCN=C=N | 0 |
| [C-]#[N+]NCC | 39 |
| CCN1C=N1 | 56 |